Loss of ethane: 11 computed examples (gas phase, no zero-point energy; closed-shell steps only; ±0.6 kcal/mol)

(barrier; kcal/mol)
- CCC1N=C(C)CO1 → CC.Cc1cocn1: 77.0
- CC[C@](O)(F)S[C@](C)(F)Cl → CC.CC(F)(Cl)SC(=O)F: 89.9
- CCC(C)(O)C(=O)CO → CC.CC(=O)C(=O)CO: 90.6
- CCO/C(C)=N\CS → CC.CC(=O)/N=C/S: 68.4
- C=C(CC)OC(O)CC → C=C(CC)OC=O.CC: 89.5
- CC[C@H](N)N(C)[C@H](F)OC → CC.COC(F)N(C)C=N: 104.5
- CCC(C)NS → C/C=N\S.CC: 100.6
- CCC(O)(Cl)CC → CC.CCC(=O)Cl: 89.7
- CC[C@H](O)[C@H](F)CN → CC.NCC(F)C=O: 96.3
- CCC(N)(N)CF → CC.N=C(N)CF: 95.0
- CCC(C#N)(NC)ON → C/N=C(\C#N)ON.CC: 109.7